Isomers, calculated energies in kJ/mol (gas phase, electronic energies; best shapes found; ±2 kJ/mol)

| isomer | energy |
|---|---|
| C=C(C=S)O[SiH2]C | 0 |
| CC1=CS[SiH2]CO1 | 31 |
| S/C=C1/C[SiH2]CO1 | 109 |
| S/C=C1\C[SiH2]CO1 | 113 |
| C=C(C=S)OC[SiH3] | 197 |
| [SiH3]COC1=CSC1 | 213 |

| isomer | energy |
|---|---|
| CS/C=C(/C)Br | 0 |
| C=C(Br)CSC | 20 |
| C=[S+][CH-]C(C)Br | 127 |

| isomer | energy |
|---|---|
| C=CC(=O)CP(C)C | 0 |
| C=CC(=C)OP(C)C | 8 |
| C=C/C(O)=C/P(C)C | 19 |
| C=C=C(O)CP(C)C | 110 |

| isomer | energy |
|---|---|
| CC(=O)CC(O)C#N | 0 |
| N#CC(O)CCC=O | 31 |
| N#C[C@@H](O)C[C@H]1CO1 | 120 |